Calculated reaction energies (gas phase, no zero-point energy; products apart; ±0.6 kcal/mol)

CC1=C(C)[C@H:2](S)[C@@:1]1(C)Cl → CC(/C(C)=[CH:2]/S)=[C:1](/C)Cl (ring opening): broken C1–C2; reaction energy 0 kcal/mol

CC1=C(C)[C@:1]([CH3:2])([Cl:3])[C@H]1S → CC1=C(C)[C:1](=[CH2:2])C1S.[ClH:3] (loss of hydrogen chloride): broken C1–Cl3, C2–H4; formed Cl3–H4; reaction energy 21 kcal/mol

C[C@@]1(Cl)[C@@H]([SH:3])[C:1](C)=[C:2]1C → C[C@@]1(Cl)[C@@H]2[C@:1](C)([C@@H:2]1C)[S:3]2 (rearrangement): broken S3–H4; formed C1–S3, C2–H4; reaction energy 2 kcal/mol

CC1=C(C)[C@H:2]([SH:3])[C@@:1]1(C)Cl → C/C(=C(\C)[CH:2]=[S:3])[CH:1](C)Cl (rearrangement): broken C1–C2, S3–H4; formed C1–H4; reaction energy -1 kcal/mol

CC1=C([CH3:1])[C@](C)(Cl)[C@H:2]1[SH:3] → CC1=[CH:2]C(C)(Cl)C1=[CH2:1].[SH2:3] (loss of hydrogen sulfide): broken C1–H4, C2–S3; formed S3–H4; reaction energy 26 kcal/mol